Easiest reactions found, calculated (gas phase, no zero-point energy; products apart; closed-shell steps only)

From CNOC(F)(Br)ONC

| product | barrier (kcal/mol) | reaction energy (kcal/mol) | kind |
|---|---|---|---|
| Br.CNOC1(F)ON1C | 43.5 ± 0.6 | 16.8 ± 0.7 | loss of hydrogen bromide |
| C=N.CNOC(O)(F)Br | 54.1 ± 0.6 | -21.4 ± 0.6 |  |
| CNF.CNOC(=O)Br | 76.3 ± 2.1 | 9.5 ± 0.6 |  |